Computed reactions, easiest found (gas phase, no zero-point energy; relative to separate molecules; machine-learned potential)

**C=C1COCN1.CC=C=C=CS**
  CCC(=C=CS)CC1=NCOC1   reaction energy -1.77 ± 0.04 eV; activation energy 1.04 ± 0.04 eV  (addition)
  C[C@@H]1C#C[C@@H](S)C[C@]12COCN2   reaction energy -0.37 ± 0.04 eV; activation energy 1.11 ± 0.09 eV  ([4+2] cycloaddition)